Calculated reactions, lowest barriers found (gas phase, electronic energies; relative to separate molecules; products apart, ions in contact; machine-learned potential)

reaction, barrier, reaction energy (kJ/mol)
O=C([O-])CC(=O)C1CC1 -> C=C([O-])C1CC1.O=C=O | 77 ± 2 | 64 ± 2
O=C([O-])CC(=O)C1CC1 -> C=C([O-])OC(=O)C1CC1 | 158 ± 2 | 80 ± 2
O=C([O-])CC(=O)C1CC1 -> O=C(/C=C(/[O-])O)C1CC1 | 165 ± 2 | -15 ± 2
O=C([O-])CC(=O)C1CC1 -> [CH2-]CC1OC(=O)CC1=O | 240 ± 2 | 215 ± 2
O=C([O-])CC(=O)C1CC1 -> O=C1CC([O-])=CCCO1 | 248 ± 2 | 56 ± 2
ClC#CC1NN1.FC1=CBNO1 -> FC12ONBC1/C(=[C-]\Cl)C1N[NH+]12 | 147 ± 4 | 60 ± 4
ClC#CC1NN1.FC1=CBNO1 -> F[C@@H]1ONB[C@H]1C(Cl)=C=C1NN1 | 171 ± 4 | -65 ± 4
ClC#CC1NN1.FC1=CBNO1 -> FC1(C(Cl)=C=C2NN2)CBNO1 | 194 ± 4 | -62 ± 4
ClC#CC1NN1.FC1=CBNO1 -> F[C@@]12NNC=C=C(Cl)[C@@H]1BNO2 | 219 ± 4 | -165 ± 4
C[C@@H](O)[C@H](O)CC#N -> C=C=N.CC(O)C=O | 226 ± 2 | 175 ± 2
C[C@@H](O)[C@H](O)CC#N -> C[C@H]1OC(=N)C[C@H]1O | 270 ± 2 | -8 ± 2
C[C@@H](O)[C@H](O)CC#N -> C/C=C(/O)CC#N.O | 323 ± 2 | 60 ± 2
C[C@@H](O)[C@H](O)CC#N -> C/C(O)=C/O.C=C=N | 325 ± 2 | 198 ± 2
C[C@@H](O)[C@H](O)CC#N -> C.N#CCC(O)C=O | 378 ± 2 | 61 ± 2
C[C@@H](O)[C@H](O)CC#N -> CC#N.CC(O)C=O | 389 ± 2 | 58 ± 2
C[C@@H](O)[C@H](O)CC#N -> N=C1C[C@@H](O)[C@H](O)C1 | 413 ± 3 | 17 ± 2
C[C@@H]1SC(=S)O[C@]2(C)C[C@H]12 -> C=C[C@H]1C[C@@]1(C)OC(=S)S | 213 ± 3 | 68 ± 3
C[C@@H]1SC(=S)O[C@]2(C)C[C@H]12 -> C=C1C[C@@H]1[C@H](C)SC(=O)S | 230 ± 3 | 52 ± 3
C[C@@H]1SC(=S)O[C@]2(C)C[C@H]12 -> CC1=C[C@@H]1[C@H](C)SC(=O)S | 271 ± 3 | 96 ± 3
C[C@@H]1SC(=S)O[C@]2(C)C[C@H]12 -> C=C1C[C@@H]1[C@H](C)SC(O)=S | 272 ± 3 | 78 ± 3
C[C@@H]1SC(=S)O[C@]2(C)C[C@H]12 -> CC(=O)[C@@H]1CC(=S)S[C@H]1C | 273 ± 3 | -116 ± 3
C[C@@H]1SC(=S)O[C@]2(C)C[C@H]12 -> C=C1[C@H](C)SC(=S)O[C@@H]1C | 292 ± 3 | -28 ± 3
C[C@@H]1SC(=S)O[C@]2(C)C[C@H]12 -> CC(=S)[C@H]1C[C@@]1(C)OC=S | 297 ± 3 | 61 ± 3
C#CCC[C@@H](O)[C@H](O)SC -> C#CCCC(O)C=O.CS | 217 ± 3 | 63 ± 3
C#CCC[C@@H](O)[C@H](O)SC -> C#CC/C=C/C(O)SC.O | 304 ± 3 | 64 ± 3
C#CCC[C@@H](O)[C@H](O)SC -> CS[C@@H](O)[C@H]1CCC=CO1 | 338 ± 3 | -113 ± 3
C#CCC[C@@H](O)[C@H](O)SC -> C#CCC.CSC(O)C=O | 399 ± 3 | 61 ± 3
CC[C@@H](O)[C@H](O)CBr -> Br.CCC(O)C(C)=O | 216 ± 2 | 19 ± 2
CC[C@@H](O)[C@H](O)CBr -> Br.CCC(O)CC=O | 255 ± 2 | 44 ± 2
CC[C@@H](O)[C@H](O)CBr -> Br.C=C(O)C(O)CC | 261 ± 2 | 73 ± 2
CC[C@@H](O)[C@H](O)CBr -> CC/C=C(/O)CBr.O | 298 ± 2 | 54 ± 2
CC[C@@H](O)[C@H](O)CBr -> C/C=C/C(O)CBr.O | 314 ± 2 | 62 ± 2
CC[C@@H](O)[C@H](O)CBr -> C/C=C\C(O)CBr.O | 322 ± 2 | 69 ± 2
CC[C@@H](O)[C@H](O)CBr -> CCC(O)/C=C/Br.O | 328 ± 2 | 76 ± 2
CC[C@@H](O)[C@H](O)CBr -> CBr.CCC(O)C=O | 392 ± 2 | 66 ± 2
O=C=NCC1=C(O)C1 -> C=C(O)/C=C\N=C=O | 151 ± 2 | -171 ± 2
O=C=NCC1=C(O)C1 -> C=C1CC1=O.N=C=O | 157 ± 2 | 20 ± 2
O=C=NCC1=C(O)C1 -> C=C1CC1(O)OC#N | 157 ± 2 | 49 ± 2
O=C=NCC1=C(O)C1 -> C=C([C]O)CN=C=O | 168 ± 2 | 53 ± 2
O=C=NCC1=C(O)C1 -> O=C1CC12CNC2=O | 225 ± 2 | -47 ± 2
O=C=NCC1=C(O)C1 -> CC(=C=O)CN=C=O | 241 ± 2 | -170 ± 2
O=C=NCC1=C(O)C1 -> C=C1C=C1O.N=C=O | 246 ± 2 | 71 ± 2
O=C=NCC1=C(O)C1 -> CC(O)=C=CN=C=O | 276 ± 3 | -96 ± 2
O=C=NCC1=C(O)C1 -> O=C1CC12CN[C]O2 | 432 ± 3 | 93 ± 2
C/C=C(/O)[SiH3].C=NC(F)CC -> CC/C(F)=N/C[C@@H](C)[C@@H](O)[SiH3] | 118 ± 3 | -108 ± 3